Computed reactions, easiest found (electronic energies, gas phase; reactants and products apart; closed-shell steps only; machine-learned potential)

reactant: CC1(NN)CCCC=N1
product: CC1=NC=CCC1.NN
barrier: 184 ± 3 kJ/mol
reaction energy: 79 ± 3 kJ/mol

reactant: CC1(NN)CCCC=N1
product: CC1=NCCCC1.N=N
barrier: 205 ± 3 kJ/mol
reaction energy: 77 ± 3 kJ/mol

reactant: CC1(NN)CCCC=N1
product: C/C(CCCC=N)=N/N
barrier: 209 ± 3 kJ/mol
reaction energy: 15 ± 3 kJ/mol

reactant: CC1(NN)CCCC=N1
product: C[C@@]12CCC[C@@H](NN1)N2
barrier: 239 ± 3 kJ/mol
reaction energy: -44 ± 3 kJ/mol

reactant: CC1(NN)CCCC=N1
product: C.NNC1=NC=CCC1
barrier: 293 ± 3 kJ/mol
reaction energy: 28 ± 3 kJ/mol

reactant: O=C(S)NO
product: ONC(O)=S
barrier: 129 ± 2 kJ/mol
reaction energy: 2 ± 1 kJ/mol

reactant: O=C(S)NO
product: NO.O=C=S
barrier: 139 ± 1 kJ/mol
reaction energy: -9 ± 1 kJ/mol

reactant: O=C(S)NO
product: O/N=C(/O)S
barrier: 192 ± 1 kJ/mol
reaction energy: 26 ± 1 kJ/mol

reactant: O=C(S)NO
product: O=C=NO.S
barrier: 204 ± 2 kJ/mol
reaction energy: 109 ± 1 kJ/mol

reactant: O=C(S)NO
product: O=C=[NH+][O-].S
barrier: 239 ± 2 kJ/mol
reaction energy: 262 ± 2 kJ/mol

reactant: CC(=N)[C@@H](CCF)[C@@H](C)O
product: CC(=O)[C@H](CCF)[C@H](C)N
barrier: 215 ± 3 kJ/mol
reaction energy: -15 ± 3 kJ/mol

reactant: CC(=N)[C@@H](CCF)[C@@H](C)O
product: C=C[C@H](C(C)=N)[C@@H](C)O.F
barrier: 280 ± 3 kJ/mol
reaction energy: 64 ± 3 kJ/mol

reactant: CC(=N)[C@@H](CCF)[C@@H](C)O
product: C/C=C(/CCF)C(C)=N.O
barrier: 312 ± 3 kJ/mol
reaction energy: 71 ± 3 kJ/mol

reactant: CC(=N)[C@@H](CCF)[C@@H](C)O
product: CC(=N)CCCF.CC=O
barrier: 377 ± 3 kJ/mol
reaction energy: 71 ± 3 kJ/mol

reactant: CC(=N)[C@@H](CCF)[C@@H](C)O
product: C.CC(=N)C(C=O)CCF
barrier: 384 ± 3 kJ/mol
reaction energy: 69 ± 3 kJ/mol

reactant: CC(=N)[C@@H](CCF)[C@@H](C)O
product: C.C[C@@H](O)[C@@H](C#N)CCF
barrier: 432 ± 3 kJ/mol
reaction energy: 32 ± 3 kJ/mol

reactant: O=C1C/C1=C\Cl.OC1=COCC1
product: O=C1C[C@@H]1[C@@H](Cl)[C@H]1OCCC1=O
barrier: 58 ± 4 kJ/mol
reaction energy: -209 ± 4 kJ/mol

reactant: O=C1C/C1=C\Cl.OC1=COCC1
product: O=C1CCO[C@@H]1[C@]1(CCl)CC1=O
barrier: 68 ± 4 kJ/mol
reaction energy: -213 ± 4 kJ/mol

reactant: O=C1C/C1=C\Cl.OC1=COCC1
product: O[C@@]12CCO[C@@H]1[C@@H](Cl)C1=C(C1)O2
barrier: 95 ± 4 kJ/mol
reaction energy: -73 ± 4 kJ/mol

reactant: O=C1C/C1=C\Cl.OC1=COCC1
product: O[C@@]12CCO[C@@H]1OC1=C(C1)[C@H]2Cl
barrier: 97 ± 4 kJ/mol
reaction energy: -63 ± 4 kJ/mol

reactant: O=C1C/C1=C\Cl.OC1=COCC1
product: O=C1C=C1[C@@H](Cl)[C@]1(O)CCOC1
barrier: 133 ± 4 kJ/mol
reaction energy: -152 ± 4 kJ/mol

reactant: O=C1C/C1=C\Cl.OC1=COCC1
product: OC1=CCO[C@@H]1O[C@@H]1C/C1=C\Cl
barrier: 145 ± 4 kJ/mol
reaction energy: -105 ± 4 kJ/mol